Loss of acetone: 6 computed examples (electronic energies, gas phase; products apart; closed-shell steps only)

barrier, reaction energy in kJ/mol
- CC(C)(O)OC#CC=N → CC(C)=O.N=CC=C=O: 66 ± 3, -90 ± 3
- C=C(C)OC(S)(S)CO → CC(C)=O.OCC(=S)S: 86 ± 3, -41 ± 3
- C=C(C)OC(C)(C)F → C=C(C)F.CC(C)=O: 215 ± 3, 45 ± 2
- CC/C(=C/N)C(C)(C)O → CC(C)=O.CC/C=C\N: 286 ± 3, 45 ± 3
- CCC(C)(C#N)C(C)(C)OS → CC(C)=O.CCC(C)=C=NS: 297 ± 9, 108 ± 3
- CCC(S)C(C)(C)O → CC(C)=O.CCCS: 376 ± 2, 48 ± 2